Computed reactions, easiest found (electronic energies, gas phase; reactants and products apart; closed-shell steps only; machine-learned potential)

From C#CN1CCC(C)(C)C1O
  C=C=NCCC(C)(C)C=O   barrier 1.38 ± 0.03 eV, ΔE = -0.22 ± 0.03 eV
  C#CNCCC(C)(C)C=O   barrier 1.90 ± 0.03 eV, ΔE = +0.40 ± 0.03 eV
  C=C=NC(O)C(C)(C)C=C   barrier 3.28 ± 0.03 eV, ΔE = +0.03 ± 0.03 eV
  C[C@]12CC[C]N(CC1)[C@@H]2O   barrier 3.76 ± 0.09 eV, ΔE = +0.99 ± 0.03 eV

* * *

From BCC(CC)CCC
  BCC.C=CCCC   barrier 1.75 ± 0.02 eV, ΔE = +1.08 ± 0.02 eV
  BCCC(C)CCC   barrier 2.00 ± 0.03 eV, ΔE = +0.04 ± 0.02 eV
  CBCC(C)CCC   barrier 3.43 ± 0.02 eV, ΔE = -0.52 ± 0.02 eV
  B/C=C/CCC.CC   barrier 3.72 ± 0.02 eV, ΔE = +0.71 ± 0.02 eV
  B/C=C/CC.CCC   barrier 3.81 ± 0.02 eV, ΔE = +0.71 ± 0.02 eV
  BC.CC/C=C/CC   barrier 4.07 ± 0.02 eV, ΔE = +0.90 ± 0.02 eV

* * *

From C[C@H]1C=N[C@@H](C)N(O)C1=O
  C[C@H]1C=N[C@@H](C)[N+]([O-])=C1O   barrier 0.55 ± 0.03 eV, ΔE = +0.43 ± 0.03 eV
  CC1=C(O)N(O)C(C)N=C1   barrier 2.92 ± 0.03 eV, ΔE = +0.73 ± 0.03 eV
  CC(/N=C\C(C)C=O)=N\O   barrier 3.15 ± 0.03 eV, ΔE = +0.97 ± 0.03 eV
  CC1=NC(=O)C(C)C=N1.O   barrier 3.20 ± 0.03 eV, ΔE = -0.84 ± 0.03 eV
  C[C@H]1C=N[C@@H](C)NOC1=O   barrier 3.31 ± 0.03 eV, ΔE = +0.35 ± 0.03 eV
  C[C-]1N=CC(C)C(O)=[N+]1O   barrier 3.76 ± 0.03 eV, ΔE = +2.01 ± 0.03 eV

* * *

From OC1=COC2N=C12
  O=C/C(O)=C1C=N\1   barrier 0.66 ± 0.02 eV, ΔE = -1.03 ± 0.02 eV
  O=C1COC2N=C12   barrier 2.72 ± 0.02 eV, ΔE = -0.62 ± 0.02 eV

* * *

From C=NC1C=NC1.CC(=N)CN=O
  C=N[C@H]1CN[C@H]1O/N=C/C(C)=N   barrier 0.90 ± 0.04 eV, ΔE = -1.62 ± 0.04 eV
  CC(CN=O)NC/N=C1/C=NC1   barrier 1.08 ± 0.04 eV, ΔE = -0.80 ± 0.04 eV

* * *

From C[BH2-]CC=[NH2+]
  CBCCN   barrier 0.13 ± 0.02 eV, ΔE = -0.74 ± 0.02 eV
  BCC(C)N   barrier 1.14 ± 0.02 eV, ΔE = -0.32 ± 0.02 eV
  BC(N)CC   barrier 1.54 ± 0.02 eV, ΔE = -0.15 ± 0.02 eV
  CBC[C]N.[H][H]   barrier 2.14 ± 0.02 eV, ΔE = +1.96 ± 0.02 eV

* * *

From C=C(CNC)CNC
  C=C(C)CNC.C=N   barrier 2.44 ± 0.03 eV, ΔE = +0.62 ± 0.02 eV
  CN/C=C(/C)CNC   barrier 3.27 ± 0.02 eV, ΔE = -0.28 ± 0.02 eV
  CNCC1(NC)CC1   barrier 3.83 ± 0.09 eV, ΔE = +0.22 ± 0.02 eV

* * *

From CN[C@H]1[C@@H](N)[C@@H]1CN(C)C
  C/N=C/C(N)CCN(C)C   barrier 2.56 ± 0.03 eV, ΔE = -0.63 ± 0.03 eV
  CNC/C(N)=C/CN(C)C   barrier 2.70 ± 0.03 eV, ΔE = -0.66 ± 0.03 eV
  CN/C(=C\N)CCN(C)C   barrier 2.80 ± 0.03 eV, ΔE = -0.54 ± 0.03 eV

* * *

From C=CCCC=S.C=COOOC
  COOOCCC/C=C/CC=S   barrier 1.54 ± 0.04 eV, ΔE = -1.12 ± 0.04 eV

* * *

From CC/C(Cl)=C(/NC)OC
  CCC(C)(Cl)C(=O)NC   barrier 2.60 ± 0.03 eV, ΔE = -1.78 ± 0.03 eV
  CCC(Cl)=C=NC.CO   barrier 2.68 ± 0.03 eV, ΔE = +1.22 ± 0.03 eV
  CC=C=C(NC)OC.Cl   barrier 2.97 ± 0.03 eV, ΔE = +1.35 ± 0.03 eV

* * *

From CCC(=C=O)CNC
  C=C(C=O)CC.C=N   barrier 1.95 ± 0.02 eV, ΔE = +0.50 ± 0.02 eV
  C=NC.CCC#CO   barrier 2.14 ± 0.02 eV, ΔE = +2.13 ± 0.02 eV
  CNCC1(C=O)CC1   barrier 2.77 ± 0.09 eV, ΔE = +0.12 ± 0.02 eV
  C=C.CNCC#CO   barrier 3.19 ± 0.03 eV, ΔE = +2.48 ± 0.02 eV
  CCC1=C(O)CNC1   barrier 3.31 ± 0.03 eV, ΔE = -0.48 ± 0.03 eV

* * *

From C=CO/N=C\C.O[C@H]1[SiH2][C@@H]1S
  C/C=N\O[C@H]1C[SiH2][C@H](S)[C@H]1O   barrier 1.41 ± 0.03 eV, ΔE = -2.82 ± 0.03 eV
  C/C=N\OCCO[C@H]1[SiH2][C@@H]1S   barrier 2.61 ± 0.03 eV, ΔE = -0.64 ± 0.03 eV